[4+2] cycloaddition, calculated barrier (gas phase, no zero-point energy; relative to separate molecules; machine-learned potential, ±0.8 kcal/mol)

barrier in kcal/mol
COC1C2=CNN21.N=NC(=O)F → CO[C@@H]1N2N[C@@H]3OC(F)=NN[C@]312: 2.5
C=C1BNC1.N=NC1=CCO1 → B1NC[C@@]12CNN=C1OC[C@@H]12: 16.4
ClC1=COPC1.O=C=C/C=N/O → O=C1C=CN(O)[C@@]2(Cl)CPO[C@@H]12: 24.2
C=C/C=C(\F)Br.CN1C=C(C#N)N1C → CN1C=C(C2=NC(F)(Br)C=CC2)N1C: 28.2
C#CC(C)N=O.O=C1C(F)=C1F → C[C@@H](N=O)C1=COC2=C(F)[C@@]12F: 31.6
C=C1CN=C1F.C=CCC → CCC1CC2=C(F)N(C2)C1: 46.2